Isomers, calculated energies in kcal/mol (electronic energies, gas phase; best shapes found)

CNC(F)=S  0.0
C/C(F)=[NH+]\[S-]  23.8 ± 0.4
CC1(F)NS1  25.0 ± 0.3

CC(=O)N(C)C=S  0.0
CS/C=N/C(C)=O  7.2 ± 0.5
C=C(O)/N=C/SC  22.6 ± 0.5
C=C([O-])/[NH+]=C/SC  40.8 ± 0.5

N#CCC(=O)N/C=C/Cl  0.0
N#CCC(=O)/N=C/CCl  8.4 ± 0.6
N#C/C=C(O)\N=C\CCl  15.4 ± 0.6
C=C=NC(CCl)N=C=O  22.5 ± 0.6

CC(=O)Cc1ccc(CF)cc1  0.0
O=C1CC2=CCC(CF)=CC2C1  17.3 ± 0.8
CC(=O)/C=C1/C=CC(CF)=CC1  24.8 ± 0.8

C#CC([SiH3])CC=C=O  0.0
C=C=C(O)C=C=C[SiH3]  14.1 ± 0.6
C#CC([SiH3])CC#CO  30.0 ± 0.6

CCC(=S)C(CC)CC  0.0
CCC(CC)CC(C)=S  0.7 ± 0.6
CCC(CC)C1(C)CS1  2.4 ± 0.6
CCC(CC)/C(C)=C/S  3.7 ± 0.6
CCC(CC)=C(C)CS  4.0 ± 0.6
C=C(CS)C(CC)CC  7.7 ± 0.6

OC1=NC[C@@H]2CC[C@@H]2C1  0.0
C=CCCCCN=C=O  0.9 ± 0.6
C=NC(=O)CC1CCC1  18.4 ± 0.6
C=N/C(O)=C/C1CCC1  31.1 ± 0.6
C=[NH+]/C([O-])=C\C1CCC1  51.2 ± 0.6

CC(=N)SCC=O  0.0
CC1=NOCCS1  28.1 ± 0.5
C=CS/C(C)=N\O  41.1 ± 0.5
C=C1NOCCS1  44.0 ± 0.5
C=CONC(C)=S  44.1 ± 0.5
C=CSC(C)N=O  57.1 ± 0.5

C=C1C[C@@H](C)[C@@H](CCC)S1  0.0
C=CC1(CCC)SC1(C)C  14.7 ± 0.7
C=C(C)C(C)C(=S)CCC  15.1 ± 0.7
C=C(C)S/C(=C\C)CCC  17.6 ± 0.7

O=C1C=COCN1  0.0
C=COCN=C=O  15.5 ± 0.5
C=NC(=O)CC=O  15.5 ± 0.5
C=NC(=O)/C=C/O  18.7 ± 0.5
[C-]#[N+]C(=O)CCO  27.1 ± 0.5
C=[NH+]/C([O-])=C/C=O  34.7 ± 0.5
C=C([O-])[N+](=C)C=O  47.1 ± 0.6
C/N=C1/OC1C=O  47.9 ± 0.5